Computed reactions and their energies (electronic energies, gas phase; products apart; ±3 kJ/mol)

reaction, reaction energy (kJ/mol)
C[C@@]1(S)C[C@@H](Br)[Si@]1([SiH3])Cl -> C[C@@]1(S)C[C@H]1[Si@@]([SiH3])(Cl)Br | -98
C[C@@]1(S)C[C@@H](Br)[Si@]1([SiH3])Cl -> C=C1C[C@@H](Br)[Si@]1([SiH3])Cl.S | 102